Calculated barriers (electronic energies, gas phase; relative to separate molecules)

C(=[O:3])[OH:4].CC(=O)OC[CH:1]=[CH2:2]>>CC(=O)OC[CH:1]([CH3:2])[O:3]C=[O:4]
broken O4-H5; formed C1-O3, C2-H5
barrier 34.6 ± 0.4 kcal/mol

CC(=O)O[CH2:1]C=[CH2:2].O[CH:4]=[O:3]>>CC(=O)O/[CH:1]=C/[CH2:2][CH:4](O)[OH:3]
broken C1-H5; formed C2-C4, H5-O3
barrier 39.4 ± 0.4 kcal/mol

CC(=O)OC[CH:1]=[CH2:2].O=C[OH:3]>>CC(=O)OC[CH2:1][CH2:2][O:3]C=O
broken O3-H4; formed C1-H4, C2-O3
barrier 53.3 ± 0.4 kcal/mol

COC(=O)CC[NH2:1].[N+](#[CH:2])[O-:3]>>COC(=O)CC[NH2:1].[N+](#[C-:2])[OH:3]
broken N1-H4, C2-H5; formed N1-H5, H4-O3
barrier 15.2 ± 0.7 kcal/mol

COC(=O)CC[NH2:1].[N+](#[CH:2])[O-:3]>>COC(=O)CC[NH:1]/[CH:2]=N\[OH:3]
broken N1-H4; formed N1-C2, H4-O3
barrier 15.8 ± 0.7 kcal/mol

C[O:2][C:1](=O)CCN.[N+](#[CH:3])[O-:4]>>C[O:2]/[CH:3]=N\[O:4][C:1](=O)CCN
broken C1-O2; formed C1-O4, O2-C3
barrier 39.9 ± 0.7 kcal/mol

COC(=O)C[CH2:1]N.[N+](#[CH:2])[O-:3]>>COC(=O)C[CH:1](N)/[CH:2]=N\[OH:3]
broken C1-H4; formed C1-C2, H4-O3
barrier 52.7 ± 0.7 kcal/mol

CO[C:1](C)=[O:2].[N+](#[CH:3])[O-:4]>>CO[C:1]1(C)[O:2][CH:3]=N[O:4]1
formed C1-O4, O2-C3
barrier 21.9 ± 0.6 kcal/mol

COC(=O)[CH3:1].[N+](#[CH:2])[O-:3]>>COC(=O)[CH2:1]/[CH:2]=N\[OH:3]
broken C1-H4; formed C1-C2, H4-O3
barrier 47.0 ± 0.6 kcal/mol

C[C:1](=O)[O:2]C.[O-][N+]#[CH:3]>>C[C:1](=O)[C:3]#[N+][O-].C[OH:2]
broken C1-O2, C3-H4; formed C1-C3, O2-H4
barrier 47.5 ± 0.6 kcal/mol

CC(=[O:1])[O:2][CH3:3].[N+](#[CH:4])[O-:5]>>CC([O:1]/[CH:4]=N\[O:5][CH3:3])=[O:2]
broken O2-C3; formed O1-C4, C3-O5
barrier 59.0 ± 0.6 kcal/mol

CO[C:1](CCO)=[O:2].[N+](#[CH:3])[O-:4]>>CO[C:1]1(CCO)[O:2][CH:3]=N[O:4]1
formed C1-O4, O2-C3
barrier 25.0 ± 0.7 kcal/mol

CO[C:1](CC[OH:3])=[O:2].[N+](#[CH:4])[O-:5]>>CO[C:1]1([OH:2])CC[O:3][CH:4]=N[O:5]1
broken O3-H6; formed C1-O5, O2-H6, O3-C4
barrier 27.4 ± 0.7 kcal/mol

COC(=O)CC[OH:1].[N+](#[CH:2])[O-:3]>>COC(=O)CC[O:1]/[CH:2]=N\[OH:3]
broken O1-H4; formed O1-C2, H4-O3
barrier 28.7 ± 0.7 kcal/mol

COC(=O)CCO.[N+](#[CH:1])[O-:2]>>COC(=O)CCO.[N+](#[C-:1])[OH:2]
broken C1-H3; formed O2-H3
barrier 31.3 ± 0.7 kcal/mol

C#[N+:2][O-:3].C[O:1]C(=O)CCO>>C#[N:2].C[O+:1](C(=O)CCO)[O-:3]
broken N2-O3; formed O1-O3
barrier 70.3 ± 0.7 kcal/mol

C[O:2][C:1](=O)CCCO.[N+](#[CH:3])[O-:4]>>C[O:2]/[CH:3]=N\[O:4][C:1](=O)CCCO
broken C1-O2; formed C1-O4, O2-C3
barrier 38.3 ± 0.8 kcal/mol

CC(=O)OCc1ccc(C#N)[cH:1][cH:2]1.[N+](#[CH:3])[O-:4]>>CC(=O)OCC1=CC=C(C#N)[C@H:1]2[C@@H:2]1[O:4]N=[CH:3]2
formed C1-C3, C2-O4
barrier 19.6 ± 1.1 kcal/mol